Easiest reactions found, calculated (gas phase, no zero-point energy; products apart; closed-shell steps only; machine-learned potential)

Start: CC1(Br)N=CCOC1(N)N

| product | barrier (eV) | reaction energy (eV) | kind |
|---|---|---|---|
| Br.CC1=NC=COC1(N)N | 1.52 ± 0.03 | 0.52 ± 0.03 | loss of hydrogen bromide |
| Br.C=C1N=CCOC1(N)N | 1.77 ± 0.03 | 0.81 ± 0.03 | loss of hydrogen bromide |
| CC(Br)(/N=C\CO)C(=N)N | 1.97 ± 0.03 | 0.44 ± 0.03 |  |
| C=C/N=C(/C)Br.NC(N)=O | 2.15 ± 0.03 | -0.28 ± 0.03 | retro-[4+2] cycloaddition |
| CC1(Br)N=CCOC1=N.N | 2.57 ± 0.03 | 0.54 ± 0.03 | loss of ammonia |
| C.NC1(N)OC=CN=C1Br | 3.49 ± 0.03 | 0.80 ± 0.03 | loss of methane |

Start: CN[C@@]1(C)C[C@H](C)C1

| product | barrier (eV) | reaction energy (eV) | kind |
|---|---|---|---|
| C/N=C(\C)CC(C)C | 3.09 ± 0.09 | -0.50 ± 0.02 |  |
| C.CN=C1CC(C)C1 | 3.69 ± 0.09 | 0.54 ± 0.02 | loss of methane |
| C=C(C)C[C-](C)[NH2+]C | 3.97 ± 0.03 | 2.30 ± 0.02 |  |

Start: ClC=C=C1CN1

| product | barrier (eV) | reaction energy (eV) | kind |
|---|---|---|---|
| C#CC1=NC1.Cl | 1.77 ± 0.02 | 0.54 ± 0.02 | loss of hydrogen chloride |
| N=C1C/C1=C\Cl | 1.80 ± 0.09 | -0.56 ± 0.02 | [1,3] shift of a group |
| C#CC1(Cl)CN1 | 2.10 ± 0.02 | -0.34 ± 0.02 | [1,3] shift of a group |
| C#CC(=N)CCl | 2.24 ± 0.02 | -1.20 ± 0.02 |  |
| C=NC=C=CCl | 2.83 ± 0.02 | -0.79 ± 0.02 |  |
| ClC1C#CCN1 | 2.96 ± 0.02 | 1.31 ± 0.02 | [1,3] shift of a group |